Partners for COCC1=CC1: lowest computed barriers found (electronic energies, gas phase; relative to separate molecules; closed-shell steps only)

| partner | products | barrier (kcal/mol) | reaction energy (kcal/mol) |
|---|---|---|---|
| cyclopentadiene | COC[C@]12C[C@H]1[C@H]1C=C[C@@H]2C1 | 8.7 ± 0.5 | -47.4 ± 0.4 |
| dimethylborane | CB[C@]1(COC)C[C@@H]1C | 8.8 ± 0.6 | -52.3 ± 0.6 |
| phosphaethene | CO/C=C1\CC1PC | 12.4 ± 0.6 | -49.4 ± 0.6 |
| hydrogen bromide | C=C(CBr)COC | 17.5 ± 0.5 | -53.3 ± 0.5 |
| formic acid | COCC1(OC=O)CC1 | 23.5 ± 0.4 | -39.6 ± 0.4 |
| methylamine | C[NH2+]C1(COC)[CH-]C1 | 29.5 ± 0.6 | +19.9 ± 0.6 |
| hydroxylamine | COC[C-]1CC1[NH2+]O | 33.5 ± 0.6 | +21.1 ± 0.6 |
| boron trifluoride | COC/C(F)=C/CB(F)F | 34.3 ± 0.8 | -15.3 ± 0.7 |
| phosphine | COCC1(P)CC1 | 36.4 ± 0.5 | -52.3 ± 0.5 |
| trimethylamine | C=C(CCN(C)C)COC | 77.4 ± 0.7 | -55.6 ± 0.7 |